Addition, calculated (gas phase, no zero-point energy; relative to separate molecules; closed-shell steps only; ±0.8 kcal/mol)

barrier, reaction energy in kcal/mol
- NCC1CO1.O=C1CC=CP1 → O=C1CC[C@@H](NC[C@@H]2CO2)P1: 54.4, -16.1
- CC(=S)N(N)S.NC#CC(N)O → CC(S)(C(N)=C=C(N)O)N(N)S: 36.5, -19.4
- C=COC1CO1.ClC1=CCC1 → C[C@@H](O[C@H]1CO1)[C@H]1CC=C1Cl: 87.2, -24.2
- C=C(C)OC#N.Cc1cc(Cl)sn1 → CC1=CC(Cl)SN1/C=C(/C)OC#N: 79.1, 11.0
- N#CCl.SC1=NOCC1 → N=C(Cl)N1OCCC1=S: 17.3, -16.8
- CC1=C(F)NC1.CNC(F)N=O → C=C1CN[C@@]1(F)ON[C@@H](F)NC: 18.9, -33.3